Calculated reactions, lowest barriers found (gas phase, electronic energies; reactants and products apart; closed-shell steps only; machine-learned potential)

BN(CN)C(C)CC
- BNC(C)CC.C=N: barrier 2.99 ± 0.03 eV, ΔE 0.78 ± 0.02 eV
- [BH2-]=NC[NH2+]C(C)CC: barrier 3.77 ± 0.02 eV, ΔE 1.89 ± 0.02 eV  ([1,3] shift of a group)
- BNCN.C=CCC: barrier 3.92 ± 0.02 eV, ΔE 0.87 ± 0.02 eV

* * *

CC(N)CCOCN
- C=N.CC(N)CCO: barrier 2.62 ± 0.02 eV, ΔE 0.79 ± 0.02 eV
- CC(N)CC=O.CN: barrier 3.04 ± 0.02 eV, ΔE 0.41 ± 0.02 eV  (loss of methylamine)
- C/C=C/COCN.N: barrier 3.20 ± 0.02 eV, ΔE 0.72 ± 0.02 eV  (loss of ammonia)
- C=CC(C)N.NCO: barrier 3.31 ± 0.02 eV, ΔE 0.69 ± 0.02 eV
- C=CCCOCN.N: barrier 3.37 ± 0.02 eV, ΔE 0.73 ± 0.02 eV  (loss of ammonia)

* * *

C=C(OC)C(S)CC
- CC[C@@H]1S[C@@]1(C)OC: barrier 1.89 ± 0.02 eV, ΔE -0.16 ± 0.02 eV
- C=C=C(S)CC.CO: barrier 3.59 ± 0.02 eV, ΔE 1.41 ± 0.02 eV  (loss of methanol)
- C=C(C=S)OC.CC: barrier 3.72 ± 0.02 eV, ΔE 0.91 ± 0.02 eV  (loss of ethane)

* * *

CC(=S)C(O[SiH3])/C(O)=C\N
- C[C@@]1(S)[C@@H](O[SiH3])[C@]1(O)C=N: barrier 0.98 ± 0.03 eV, ΔE 0.47 ± 0.03 eV
- C[C@@H]([S-])[C@@H](O[SiH3])C(=[OH+])C=N: barrier 1.97 ± 0.09 eV, ΔE 1.57 ± 0.09 eV  ([1,5] hydrogen shift)
- C/C(S)=C\O[SiH3].NC=C=O: barrier 2.01 ± 0.03 eV, ΔE 1.27 ± 0.03 eV

* * *

BCN(C)OC
- B/C=N/C.CO: barrier 1.92 ± 0.02 eV, ΔE -0.62 ± 0.02 eV  (loss of methanol)
- B/C=N\C.CO: barrier 1.99 ± 0.02 eV, ΔE -0.49 ± 0.02 eV  (loss of methanol)
- BCON(C)C: barrier 2.18 ± 0.02 eV, ΔE 0.00 ± 0.02 eV
- BCN=C.CO: barrier 2.51 ± 0.02 eV, ΔE -0.65 ± 0.02 eV  (loss of methanol)

* * *

C=C1C[C@H]2C[C@H](C2)O1
- CC(=O)CC1C=CC1: barrier 2.49 ± 0.02 eV, ΔE -0.03 ± 0.01 eV
- O=C1C[C@H]2C[C@@H](C1)C2: barrier 3.44 ± 0.09 eV, ΔE -0.94 ± 0.01 eV  ([1,3] shift of a group)
- C=C=C[C@H]1C[C@@H](O)C1: barrier 4.10 ± 0.01 eV, ΔE 0.94 ± 0.01 eV

* * *

N=COCC(=O)Cl
- O=C1COC(Cl)N1: barrier 0.75 ± 0.02 eV, ΔE -0.59 ± 0.02 eV
- N=CO/C=C(\O)Cl: barrier 1.51 ± 0.02 eV, ΔE 0.73 ± 0.02 eV
- Cl.N=COC=C=O: barrier 2.53 ± 0.02 eV, ΔE 1.64 ± 0.02 eV  (loss of hydrogen chloride)
- C#N.O=C(Cl)CO: barrier 2.91 ± 0.02 eV, ΔE 0.47 ± 0.02 eV  (loss of hydrogen cyanide)
- N=COC(=O)CCl: barrier 3.10 ± 0.02 eV, ΔE -0.14 ± 0.02 eV
- N=CO/C=C(/O)Cl: barrier 3.45 ± 0.02 eV, ΔE 0.90 ± 0.02 eV  ([1,3] hydrogen shift)

* * *

CO[C@@H]1CSC[C@H]1C
- C/C=C\SC[CH-][OH+]C: barrier 4.75 ± 0.03 eV, ΔE 4.34 ± 0.02 eV

* * *

C=COC(=C)Cl.Cc1ncoc1C
- C=C(Cl)O[C@@H]1C[C@]2(C)O[C@H]1N=C2C: barrier 1.02 ± 0.04 eV, ΔE -0.75 ± 0.04 eV  ([4+2] cycloaddition)
- C=C(Cl)OCCC1(C)OC=NC1=C: barrier 1.84 ± 0.04 eV, ΔE -0.62 ± 0.04 eV  (addition)

* * *

C1O[C@@H]2O[C@@H]2S1
- C=O.O=CC=S: barrier 1.38 ± 0.02 eV, ΔE 0.60 ± 0.02 eV  (loss of formaldehyde)
- O=CC1OCS1: barrier 1.59 ± 0.02 eV, ΔE 0.17 ± 0.02 eV

* * *

COC(C)/C=N/CS
- COC(C)/C=[NH+]/C[S-]: barrier 1.42 ± 0.02 eV, ΔE 0.90 ± 0.02 eV  ([1,3] hydrogen shift)
- C/C=C/NCS.C=O: barrier 2.32 ± 0.02 eV, ΔE 0.54 ± 0.02 eV  (loss of formaldehyde)
- C=N/C=C(/C)OC.S: barrier 2.92 ± 0.02 eV, ΔE 0.72 ± 0.02 eV  (loss of hydrogen sulfide)
- C=C/C=N/CS.CO: barrier 3.01 ± 0.02 eV, ΔE 0.69 ± 0.02 eV  (loss of methanol)
- CO/C(C)=C/NCS: barrier 3.12 ± 0.02 eV, ΔE 0.13 ± 0.02 eV  ([1,3] hydrogen shift)

* * *

C=C/C=C(/C)CCN
- CC1(CCN)C=CC1: barrier 2.12 ± 0.02 eV, ΔE 0.53 ± 0.02 eV  (ring closure (ring of 4))
- C=CCC(=C)C.C=N: barrier 2.39 ± 0.03 eV, ΔE 1.13 ± 0.02 eV
- CC1=CCCNCC1: barrier 2.40 ± 0.02 eV, ΔE -0.38 ± 0.02 eV
- C=C(C)/C=C\CCN: barrier 2.97 ± 0.02 eV, ΔE 0.07 ± 0.02 eV  ([1,5] shift of a group)
- C=CCC1(C)CCN1: barrier 3.22 ± 0.02 eV, ΔE 0.45 ± 0.02 eV